Easiest reactions found, calculated (electronic energies, gas phase; relative to separate molecules; from a machine-learned potential, ±3 kJ/mol)

reaction, barrier, reaction energy (kJ/mol)
C1=CC1.C=CC(=C)OC >> COC1=CC[C@@H]2C[C@@H]2C1  57  -297
C1=CC1.C=CC(=C)OC >> CO/C(C)=C/CC1C=C1  240  -95
C=CC(=C)OC.[SiH3]C1=CC1 >> COC1=CC[C@@]2([SiH3])C[C@H]2C1  60  -272
C=CC(=C)OC.[SiH3]C1=CC1 >> CO/C(C)=C/C[SiH2]C1=CC1  141  -127
C=CC(=C)OC.[SiH3]C1=CC1 >> C=CC(C)(OC)C1([SiH3])C=C1  184  -46
C=CC(=C)OC.FC1=CC1 >> COC1=CC[C@@H]2C[C@]2(F)C1  63  -322
C=CC(=C)OC.FC1=CC1 >> COC1=CC[C@@]2(F)C[C@H]2C1  73  -323